Isomers by computed energy, kcal/mol (electronic energies, gas phase; best shapes found; machine-learned potential, ±0.7 kcal/mol)

isomer,energy
O=C=NCCBr,0
O=C1NCC1Br,11
OC1=NCC1Br,26
C=N/C(O)=C/Br,27
OC1=C(Br)CN1,41

isomer,energy
O=C1SCC(Br)=C1C(Cl)O[SiH3],0
O=C1CSC(Cl)=C1C(Br)O[SiH3],5
O=C(Cl)SCC(Br)=C=CO[SiH3],37
[SiH3]O[C@@H]1SC[C@]2(Br)OC(Cl)=C12,49
[SiH3]O/C=C1/[C@]2(Br)CS[C@@]1(Cl)O2,50
[SiH3]OCC1=C(Cl)OC1(Br)C=S,60

isomer,energy
C/C=C/C(F)F,0
CC(F)/C=C/F,7
C[C@H]1[C@H](F)[C@@H]1F,23

isomer,energy
CC/C(=N/CC(=O)Br)SN,0
CC/C(=[NH+]\C=C(\[O-])Br)SN,8
CC[C@]1(SN)N[C@@H]1C(=O)Br,11
CCC1(SN)N/C1=C(/O)Br,42